Easiest computed reactions found for CC(C)(C)CN=C=O, by partner (electronic energies, gas phase; reactants and products apart; closed-shell steps only; machine-learned potential, ±3 kJ/mol)

| partner | products | barrier (kJ/mol) | reaction energy (kJ/mol) |
|---|---|---|---|
| phosphine | CC(C)(C)CN(P)C=O | 233 | -67 |
| hydrogen bromide | CC(C)(C)CNC(=O)Br | 62 | -70 |
| ammonia | CC(C)(C)CNC(N)=O | 126 | -87 |
| vinyl alcohol | CC(C)(C)CNC(=O)CC=O | 79 | -113 |
| hydrogen chloride | CC(C)(C)C/N=C(/O)Cl | 109 | 13 |
| hydrazoic acid | CC(C)(C)Cn1nn[nH]c1=O | 124 | -103 |
| formic acid | CC(C)(C)CNC(=O)OC=O | 42 | -56 |
| hydroxylamine | CC(C)(C)CNC(=O)NO | 127 | -98 |
| imidazole | CC(C)(C)/C=N/C(=O)C1CN=CN1 | 182 | 27 |
| trimethylamine | CC(C)(C)C.CN(C)CN=C=O | 352 | -14 |